Lowest calculated barriers found (gas phase, no zero-point energy; reactants and products apart; closed-shell steps only)

Reactions of C[C@H](C#CC=O)[C@@H]1CCCO1
* C1=COCC1.CC=C=CC=O, barrier 55.0 ± 0.5 kcal/mol; reaction energy 19.2 ± 0.5 kcal/mol
* OC=C=C1C[C@H]1[C@@H]1CCCO1, barrier 77.2 ± 0.4 kcal/mol; reaction energy 27.0 ± 0.4 kcal/mol
* CCCC(=O)C(C)C#CC=O, barrier 88.9 ± 2.1 kcal/mol; reaction energy -4.5 ± 0.4 kcal/mol
* C.O=C=C=C=CC1CCCO1, barrier 92.5 ± 0.4 kcal/mol; reaction energy 24.6 ± 0.5 kcal/mol
Reactions of C[C@@H]1C[C@@H](CC=N)C1
* C=CC.C=CCC=N, barrier 69.1 ± 2.1 kcal/mol; reaction energy 21.7 ± 0.6 kcal/mol
* C#N.C[C@@H]1C[C@@H](C)C1, barrier 101.5 ± 0.6 kcal/mol; reaction energy 8.6 ± 0.6 kcal/mol
Reactions of CC(C)(Cl)B(CCF)N=O
* C=C.CC(C)(Cl)B(F)N=O, barrier 22.1 ± 2.1 kcal/mol; reaction energy -5.1 ± 2.1 kcal/mol
* CC(C)(Cl)B1ON1CCF, barrier 38.2 ± 2.1 kcal/mol; reaction energy -21.7 ± 2.1 kcal/mol
* C=C(C)B(CCF)N=O.Cl, barrier 48.9 ± 2.2 kcal/mol; reaction energy 18.2 ± 2.1 kcal/mol
* C=CB(N=O)C(C)(C)Cl.F, barrier 60.8 ± 2.1 kcal/mol; reaction energy 13.4 ± 2.1 kcal/mol
Reactions of C=CC(C)(F)C(=C)C
* C[C@@]1(F)[C@@H]2CC[C@@]21C, barrier 54.7 ± 0.6 kcal/mol; reaction energy 10.8 ± 0.6 kcal/mol
* C=CC(=C)C(=C)C.F, barrier 55.0 ± 0.6 kcal/mol; reaction energy 12.1 ± 0.6 kcal/mol
* C=C1C[C@H](C)[C@@]1(C)F, barrier 60.9 ± 2.1 kcal/mol; reaction energy 1.9 ± 0.6 kcal/mol
* C=C=C(C)C(=C)C.F, barrier 66.5 ± 0.6 kcal/mol; reaction energy 21.1 ± 0.6 kcal/mol
* C=C1CCCC1(C)F, barrier 68.2 ± 2.1 kcal/mol; reaction energy -17.2 ± 0.6 kcal/mol
* C#CC.C/C=C(\C)F, barrier 71.3 ± 0.6 kcal/mol; reaction energy 34.5 ± 0.6 kcal/mol
* C#C.CC(C)=C(C)F, barrier 72.3 ± 0.6 kcal/mol; reaction energy 37.3 ± 0.6 kcal/mol
Reactions of C[C@H](N)[C@H](O)N=S
* CC(N)N(S)C=O, barrier 42.3 ± 2.1 kcal/mol; reaction energy -29.8 ± 2.1 kcal/mol
Reactions of O=C(CCO)C(=O)CC1CCC1
* C=C(O)C(=O)CC1CCC1.C=O, barrier 40.8 ± 0.5 kcal/mol; reaction energy 24.4 ± 0.5 kcal/mol
* C=CC(=O)C(=O)CC1CCC1.O, barrier 56.5 ± 0.5 kcal/mol; reaction energy 13.3 ± 0.5 kcal/mol
* C1=CCC1.C=C(O)C(=O)CCO, barrier 62.9 ± 0.5 kcal/mol; reaction energy 31.7 ± 0.5 kcal/mol
* CCC/C=C\C(=O)C(=O)CCO, barrier 80.8 ± 0.5 kcal/mol; reaction energy -4.6 ± 0.5 kcal/mol
Reactions of CS(=O)CC(=O)C(=O)CBr
* CS(=O)CC(=O)/C(O)=C/Br, barrier 39.1 ± 0.7 kcal/mol; reaction energy 0.5 ± 0.7 kcal/mol
* [CH2-][S+]1CC(=O)C(O)(CBr)O1, barrier 40.6 ± 0.7 kcal/mol; reaction energy 17.5 ± 0.7 kcal/mol
* C[S+](O)/C=C(\[O-])C(=O)CBr, barrier 40.6 ± 0.7 kcal/mol; reaction energy 8.3 ± 0.7 kcal/mol
* C[S+]1C=C([O-])C(O)(CBr)O1, barrier 45.0 ± 0.8 kcal/mol; reaction energy 17.1 ± 0.7 kcal/mol
* [CH2-][S+](O)CC(=O)C(=O)CBr, barrier 52.2 ± 0.7 kcal/mol; reaction energy 28.3 ± 0.7 kcal/mol
* [CH2-][S+]1CC(O)(C(=O)CBr)O1, barrier 53.8 ± 0.7 kcal/mol; reaction energy 25.8 ± 0.7 kcal/mol
* CS(=O)/C=C(/O)C(=O)CBr, barrier 69.1 ± 0.7 kcal/mol; reaction energy 6.5 ± 0.7 kcal/mol
Reactions of C[C@H]1OCN[C@]1(C)[C@@H](O)NP
* C[C@H]1OCN[C@]1(C)C=O.NP, barrier 48.7 ± 0.8 kcal/mol; reaction energy 15.3 ± 0.8 kcal/mol
* C[C@H]1OCN[C@]1(C)/C=N/P.O, barrier 57.2 ± 0.8 kcal/mol; reaction energy 15.6 ± 0.8 kcal/mol
* C=N[C@@](C)([C@@H](C)O)[C@@H](O)NP, barrier 64.8 ± 0.8 kcal/mol; reaction energy 9.9 ± 0.8 kcal/mol
* C[C@H]1OCN[C@H]1C.O=CNP, barrier 81.7 ± 0.8 kcal/mol; reaction energy 3.2 ± 0.8 kcal/mol
Reactions of C=CCC(=O)C(=O)CC1CCC1
* C=CC(C=O)C(=O)CC1CCC1, barrier 64.5 ± 0.5 kcal/mol; reaction energy 3.9 ± 0.5 kcal/mol
* C=C/C=C(\O)C(=O)CC1CCC1, barrier 72.8 ± 0.5 kcal/mol; reaction energy -3.5 ± 0.5 kcal/mol
* C/C=C\C(=O)C(=O)CC1CCC1, barrier 80.5 ± 0.5 kcal/mol; reaction energy -2.6 ± 0.5 kcal/mol
* C=CCC(=O)C(=O)CC(C)C=C, barrier 81.4 ± 2.1 kcal/mol; reaction energy -3.9 ± 0.5 kcal/mol
Reactions of C[C@]1(N=N)C[C@H]2O[C@H]21
* C[C@@]12CO[C@@H]1C2.N#N, barrier 39.9 ± 0.6 kcal/mol; reaction energy -46.2 ± 0.6 kcal/mol
* CC(=[N+]=[N-])[C@@H]1O[C@@H]1C, barrier 49.0 ± 0.6 kcal/mol; reaction energy -12.8 ± 0.6 kcal/mol
* C[C@]1(N=N)C[C@@H]1C=O, barrier 50.5 ± 0.6 kcal/mol; reaction energy -22.5 ± 0.6 kcal/mol
* C[C@]1(N=N)C=C[C@H]1O, barrier 70.1 ± 0.6 kcal/mol; reaction energy -11.1 ± 0.6 kcal/mol
Reactions of N#CCC(=O)C(=O)CC(F)F
* N#C/C=C1/OC1(O)CC(F)F, barrier 48.5 ± 0.8 kcal/mol; reaction energy 30.3 ± 0.8 kcal/mol
* F.N#CCC(=O)C(=O)/C=C\F, barrier 67.3 ± 0.8 kcal/mol; reaction energy 20.4 ± 0.8 kcal/mol
* N#C/C=C(/O)C(=O)CC(F)F, barrier 69.4 ± 0.8 kcal/mol; reaction energy -0.9 ± 0.8 kcal/mol
* N=C1CC(=O)/C(=C/C(F)F)O1, barrier 70.6 ± 0.8 kcal/mol; reaction energy 3.3 ± 0.8 kcal/mol
* N#C/C=C(\O)C(=O)CC(F)F, barrier 71.6 ± 0.8 kcal/mol; reaction energy -1.0 ± 0.8 kcal/mol
* N#CCC(=O)/C(O)=C/C(F)F, barrier 73.8 ± 0.8 kcal/mol; reaction energy 3.5 ± 0.8 kcal/mol
* N=C=CC(=O)C(=O)CC(F)F, barrier 82.2 ± 0.8 kcal/mol; reaction energy 15.8 ± 0.8 kcal/mol
Reactions of C/N=C\Cl.CC(O)CSN
* CN[C@H](Cl)NSC[C@@H](C)O, barrier 49.8 ± 0.8 kcal/mol; reaction energy -12.9 ± 0.7 kcal/mol